Computed reactions and their energies (gas phase, electronic energies; products apart, ions in contact; closed-shell steps only; machine-learned potential, ±0.6 kcal/mol)

# CC(C)=C(C)COC1CC1
→ C=C(C)C(=C)C.OC1CC1: ΔE 11 kcal/mol
→ C=CCOCC(C)=C(C)C: ΔE -5 kcal/mol
→ C/C=C/OCC(C)=C(C)C: ΔE -12 kcal/mol
→ C1=CC1.CC(C)=C(C)CO: ΔE 42 kcal/mol


# C=C=C(NC)C1=C(C(=O)S)N1
→ C=C=C(NC)C1=C(C(O)=S)N1: ΔE 1 kcal/mol
→ C=C/C(NC)=C1N=C\1C(=O)S: ΔE -29 kcal/mol


# C=Cc1c[n+](C)[c-]n1C
→ C=Cc1cnc(C)n1C: ΔE -34 kcal/mol
→ [C-]#[N+]C(C)/C(C=C)=N/C: ΔE 9 kcal/mol
→ C=CC1=[C-][NH+](C)[C]N1C: ΔE 73 kcal/mol


# NCN(NN)NCOCl
→ C=NN(CN)NN.OCl: ΔE 15 kcal/mol
→ NCN(NN)NC(O)Cl: ΔE -44 kcal/mol
→ NC/N=N/N.NCOCl: ΔE -20 kcal/mol
→ NC/N=N/COCl.NN: ΔE 4 kcal/mol
→ C=N.NNNNCOCl: ΔE 27 kcal/mol


# CC(CO)/N=C/NN
→ C[C@@H]1CO[C@@H](NN)N1: ΔE 0 kcal/mol
→ CC(CO)N/C=N/N: ΔE -1 kcal/mol
→ C=O.CC/N=C/NN: ΔE 22 kcal/mol


# CN[C@@](N)([Si@H](C)Br)C(C)(C)N
→ CN.C[SiH](Br)C(=N)C(C)(C)N: ΔE 12 kcal/mol
→ C/N=C(/N)[SiH](C)C(C)(C)[NH3+].[Br-]: ΔE 22 kcal/mol
→ C=C(C)N.CN[C@@H](N)[Si@H](C)Br: ΔE 20 kcal/mol